Lowest calculated barriers found (gas phase, electronic energies; products apart; from a machine-learned potential)

product, barrier, reaction energy (kcal/mol)

**C=C(F)SN1CC1**
C1=NC1.CC(F)=S	39.1 ± 0.5	8.4 ± 0.5
C=NCCC(F)=S	50.2 ± 0.5	-31.3 ± 0.5
FC1=S=NCCC1	50.8 ± 0.5	-12.5 ± 0.5
C=C(F)S/N=C/C	52.0 ± 2.1	-22.5 ± 0.5
C#CSN1CC1.F	65.6 ± 0.5	24.3 ± 0.5